Easiest reactions found, calculated (gas phase, no zero-point energy; relative to separate molecules; machine-learned potential, ±0.8 kcal/mol)

{"reactant": "C=P.COC(=O)OCCC(=O)O", "reactions_kcal_mol": [{"product": "COC(=O)OCCC(=O)OPC", "barrier": 14, "reaction_energy": -33, "type": "addition"}, {"product": "COC(=O)OC/C=C(/O)OPC", "barrier": 29, "reaction_energy": -9, "type": "addition"}, {"product": "C=POC(O)CCOC(=O)OC", "barrier": 47, "reaction_energy": -10, "type": "addition"}, {"product": "C=POC(OC)OCCC(=O)O", "barrier": 51, "reaction_energy": -6, "type": "addition"}]}